Calculated reactions and barriers (gas phase, no zero-point energy; relative to separate molecules; products apart, ions in contact; machine-learned potential)

reactant: C[BH2:3].c1ccc(C[C:1]#[CH:2])nc1
product: C[BH:3]/[CH:2]=[CH:1]/Cc1ccccn1
bonds: broken B3–H4; formed C1–H4, C2–B3
barrier: -0.12 ± 0.03 eV
reaction energy: -2.23 ± 0.03 eV

reactant: C#CCc1n[cH:1]cc[cH:2]1.C[BH2:3]
product: C#CCC1=N[CH2:1]C=C[CH:2]1[BH:3]C
bonds: broken B3–H4; formed C1–H4, C2–B3
barrier: 1.34 ± 0.03 eV
reaction energy: -0.20 ± 0.03 eV

reactant: C#CCc1n[cH:1]cc[cH:2]1.C[BH2:3]
product: C#CCC1=N[CH:1]([BH:3]C)C=C[CH2:2]1
bonds: broken B3–H4; formed C1–B3, C2–H4
barrier: 1.58 ± 0.04 eV
reaction energy: -0.12 ± 0.03 eV

reactant: C#CC[c:2]1cc[cH:1]cn1.C[BH2:3]
product: C#CC[C:2]1([BH:3]C)C=C[CH2:1]C=N1
bonds: broken B3–H4; formed C1–H4, C2–B3
barrier: 1.67 ± 0.04 eV
reaction energy: +0.03 ± 0.03 eV

reactant: [CH3:3][BH2:4].c1ccc(C[C:1]#[CH:2])nc1
product: c1ccc(C[CH:1]2[CH2:2][BH:4][CH2:3]2)nc1
bonds: broken C3–H5, B4–H6; formed C1–C3, C1–H5, C2–B4, C2–H6
barrier: 2.57 ± 0.03 eV
reaction energy: -1.68 ± 0.03 eV

---

reactant: CO[CH:4]=[CH2:3].CP(C)[c:2]1cc[cH:1]cn1
product: CO[C@H:4]1[C@H:1]2C=C[C@:2](P(C)C)(N=C2)[CH2:3]1
bonds: formed C1–C4, C2–C3
barrier: 1.38 ± 0.04 eV
reaction energy: -0.07 ± 0.04 eV

---

reactant: [O+](=[O:3])[O-:4].c1cn[cH:1][cH:2]c1
product: C1=C[C@@H:2]2[C@H:1](N=C1)[O:3]O[O:4]2
bonds: formed C1–O3, C2–O4
barrier: 0.57 ± 0.03 eV
reaction energy: -1.05 ± 0.03 eV

reactant: [O+](=[O:3])[O-:4].c1c[cH:1][cH:2]cn1
product: C1=C[C@@H:1]2[C@H:2](C=N1)[O:3]O[O:4]2
bonds: formed C1–O4, C2–O3
barrier: 0.62 ± 0.03 eV
reaction energy: -0.89 ± 0.03 eV

reactant: O=[O+][O-:2].c1cc[cH:1]nc1
product: C1=CC=[C:1]=[N+]=C1.[O-]O[OH:2]
bonds: broken C1–H3; formed H3–O2
barrier: 1.24 ± 0.09 eV
reaction energy: +1.07 ± 0.09 eV

reactant: [O+](=[O:2])[O-:3].c1cc[cH:1]nc1
product: c1cc[c:1]([O:2]O[OH:3])nc1
bonds: broken C1–H4; formed C1–O2, H4–O3
barrier: 1.24 ± 0.09 eV
reaction energy: -2.29 ± 0.03 eV

reactant: O=[O+][O-:2].c1cc[cH:1]nc1
product: [O-]O[OH:2].c1cc[c:1]#[n+]c1
bonds: broken C1–H3; formed H3–O2
barrier: 1.25 ± 0.09 eV
reaction energy: +1.07 ± 0.09 eV

---

reactant: C[C:2](=O)[O+:1](/C=C/C#N)[BH3-:3]
product: C[CH:2]=O.N#C/C=C/[O:1][BH2:3]
bonds: broken O1–C2, B3–H4; formed C2–H4
barrier: 0.59 ± 0.03 eV
reaction energy: -1.07 ± 0.03 eV

reactant: CC(=O)[O+:2](/[CH:1]=C/C#N)[BH3-:3]
product: CC(=O)[O:2][BH2:3].N#CC=[CH2:1]
bonds: broken C1–O2, B3–H4; formed C1–H4
barrier: 1.66 ± 0.03 eV
reaction energy: -1.72 ± 0.03 eV

reactant: [BH3-][O+:3](C(C)=[O:4])/[CH:1]=[CH:2]/C#N
product: N#C[C:2]#[CH:1].[BH3-][O:3]C(C)=[OH+:4]
bonds: broken C1–O3, C2–H5; formed O4–H5
barrier: 2.14 ± 0.03 eV
reaction energy: +0.54 ± 0.03 eV

reactant: [BH3-][O+](/C=C/C#N)C([CH3:1])=[O:2]
product: [BH3-][O+](/C=C/C#N)C(=[CH2:1])[OH:2]
bonds: broken C1–H3; formed O2–H3
barrier: 3.37 ± 0.03 eV
reaction energy: +0.86 ± 0.03 eV

---

reactant: C(c1nccc[cH:1]1)#[CH:2].[CH:3]#[N:4]
product: C1=C2N=CC=C[CH:1]2[N:4]=[CH:3][CH:2]=1
bonds: formed C1–N4, C2–C3
barrier: 1.65 ± 0.03 eV
reaction energy: +1.17 ± 0.03 eV

reactant: C#C[c:2]1cc[cH:1]cn1.[CH:3]#[N:4]
product: C#C[C@@:2]12C=C[C@@H:1](C=N1)[CH:3]=[N:4]2
bonds: formed C1–C3, C2–N4
barrier: 1.81 ± 0.03 eV
reaction energy: +0.88 ± 0.03 eV

reactant: C(c1nccc[cH:1]1)#[CH:2].N#[CH:3]
product: N#[C:3][CH:1]1C=CC=NC1=C=[CH2:2]
bonds: broken C3–H4; formed C1–C3, C2–H4
barrier: 2.69 ± 0.03 eV
reaction energy: +0.22 ± 0.03 eV

reactant: C#Cc1nc[cH:1]c[cH:2]1.[CH:3]#[N:4]
product: C#CC1=[C:2]=C[CH:1]([CH:3]=[NH:4])C=N1
bonds: broken C2–H5; formed C1–C3, H5–N4
barrier: 4.38 ± 0.03 eV
reaction energy: +2.95 ± 0.03 eV

---

reactant: [N+](=[NH:3])=[N-:4].c1cn[cH:1][cH:2]c1
product: C1=C[C@H:2]2[C@@H:1](N=C1)[NH:3]N=[N:4]2
bonds: formed C1–N3, C2–N4
barrier: 1.45 ± 0.03 eV
reaction energy: +0.19 ± 0.03 eV

reactant: [N+](=[NH:3])=[N-:4].c1c[cH:1][cH:2]cn1
product: C1=C[C@@H:1]2[C@H:2](C=N1)[N:4]=N[NH:3]2
bonds: formed C1–N3, C2–N4
barrier: 1.52 ± 0.03 eV
reaction energy: +0.42 ± 0.03 eV

reactant: [N+](=[NH:3])=[N-:4].c1c[cH:1][cH:2]cn1
product: C1=C[C@@H:1]2[C@H:2](C=N1)[NH:3]N=[N:4]2
bonds: formed C1–N4, C2–N3
barrier: 1.57 ± 0.03 eV
reaction energy: +0.43 ± 0.03 eV

reactant: [N+](=[NH:3])=[N-:4].c1cn[cH:1][cH:2]c1
product: C1=C[C@@H:2]2[C@H:1](N=C1)[N:4]=N[NH:3]2
bonds: formed C1–N4, C2–N3
barrier: 1.59 ± 0.03 eV
reaction energy: +0.39 ± 0.03 eV

reactant: [N+](=[NH:3])=[N-:4].c1cc[n:2][cH:1]c1
product: C1=C[CH:1]2[N:2](C=C1)[N:4]=N[NH:3]2
bonds: formed C1–N3, N2–N4
barrier: 1.68 ± 0.03 eV
reaction energy: +0.85 ± 0.03 eV

reactant: N=[N+:3]=[N-:4].c1c[cH:2]cn[cH:1]1
product: [NH-][N+:3]1=[N:4][C@H:2]2C=C[C@@H:1]1N=C2
bonds: formed C1–N3, C2–N4
barrier: 2.32 ± 0.03 eV
reaction energy: +1.39 ± 0.03 eV